Isomers by computed energy, eV (electronic energies, gas phase; best shapes found; machine-learned potential, ±0.03 eV)

| isomer | energy |
|---|---|
| CO/N=C(\S)CS | 0.00 |
| CONC(=S)CS | 0.17 |
| CON/C(S)=C/S | 0.67 |

| isomer | energy |
|---|---|
| CCC(C)C(=O)NC | 0.00 |
| CCC(C)C(=O)CN | 0.57 |
| CCC(C)/C(O)=N\C | 0.62 |
| CC[C@H](C)[C@@]1(O)CN1 | 1.49 |
| [CH2-]/[NH+]=C(/O)C(C)CC | 2.68 |

| isomer | energy |
|---|---|
| C[C@H]1CC[SiH2]C[C@H]1C | 0.00 |
| CC1CC[SiH2]C1(C)C | 0.22 |
| CCC(C)/C(C)=C\[SiH3] | 0.98 |
| C=C(C)C(C)CC[SiH3] | 1.05 |

| isomer | energy |
|---|---|
| N/C1=N/CNC#CCCO1 | 0.00 |
| NC12NCN=C=C1CCO2 | 0.09 |
| N=C1NCN=C=C1CCO | 0.33 |

| isomer | energy |
|---|---|
| CCO[C@]1(C)C[C@@H](C)[Si@@H]1O | 0.00 |
| C=CCC(C)(OCC)[SiH2]O | 0.42 |
| CCCC(C)(OCC)[SiH]=O | 0.79 |

| isomer | energy |
|---|---|
| C[Si]1(C)CC(C(N)=O)CO1 | 0.00 |
| C[Si](C)(C)O/C=C/C(N)=O | 0.29 |
| C[Si](C)(C)OC(N)C=C=O | 1.23 |
| C[Si](C)(C)OC=C=C(N)O | 2.15 |

| isomer | energy |
|---|---|
| C/C=C(C)\C(C=O)=C\CN | 0.00 |
| C=CC(=C\ON)/C(C)=C\C | 1.82 |
| C=C/C(C)=C(/C=C)CON | 2.01 |

| isomer | energy |
|---|---|
| CC#CC1CO[Si](C)(C)C1 | 0.00 |
| CC#C/C=C/O[Si](C)(C)C | 0.35 |
| C=C=C=CCO[Si](C)(C)C | 1.11 |

| isomer | energy |
|---|---|
| C=C=COCCC(=S)Cl | 0.00 |
| S=C(Cl)CCOC1=CC1 | 0.82 |
| S/C(Cl)=C/COC1=CC1 | 1.15 |

| isomer | energy |
|---|---|
| O=C1COCN1 | 0.00 |
| OC1=COCN1 | 1.18 |
| NCOC=C=O | 1.64 |